Calculated barriers (gas phase, electronic energies)

From FCSSCBr
* FCSCSBr, barrier 43 ± 1 kcal/mol
* FSCSCBr, barrier 61 ± 1 kcal/mol
* C=S.FCSBr, barrier 64 ± 2 kcal/mol
* FCS.S=CBr, barrier 72 ± 1 kcal/mol